Calculated relative energies of isomers, kcal/mol (gas phase, electronic energies; best shapes found; from a machine-learned potential)

| isomer | energy |
|---|---|
| CC(N)N/C(=N/[SiH3])C(C)C | 0.0 |
| CC(C)C(=N)N([SiH3])C(C)N | 1.0 ± 0.7 |
| CC(C)=C(N)N([SiH3])C(C)N | 12.5 ± 0.7 |

| isomer | energy |
|---|---|
| C=CCC(=O)C(C)=O | 0.0 |
| CC(=O)[C@@]12C[C@@H]1CO2 | 29.6 ± 0.3 |
| C=C(O)[C@@]12C[C@@H]1CO2 | 41.4 ± 0.3 |

| isomer | energy |
|---|---|
| NC1=CC=NC1C(=S)CCS | 0.0 |
| NC1C=CN=C1C(=S)CCS | 6.3 ± 0.8 |
| NC1C=NC(C(=S)CCS)=C1 | 9.3 ± 0.8 |
| NC1(C(=S)CCS)C=CC=N1 | 9.4 ± 0.8 |
| S=C(CCS)[C@@H]1N=C[C@H]2N[C@H]21 | 25.4 ± 0.8 |
| N=C/C=C\N=C=C(S)CCS | 33.5 ± 0.8 |

| isomer | energy |
|---|---|
| FC1C=NO1 | 0.0 |
| O=N/C=C/F | 2.0 ± 0.3 |
| ON=C=CF | 10.9 ± 0.3 |
| F[C@@H]1[C@H]2ON12 | 27.7 ± 0.3 |

| isomer | energy |
|---|---|
| [C-]#[N+]C1CNC1(F)F | 0.0 |
| FC1(F)NCC2N=C21 | 24.8 ± 0.6 |
| FC1(F)[C]N=CCN1 | 29.8 ± 0.6 |

| isomer | energy |
|---|---|
| C/N=C(\[O-])C(C)=[NH2+] | 0.0 |
| C/N=C1/OC1(C)N | 12.5 ± 0.5 |
| C/C(N)=C1\ON1C | 58.0 ± 0.5 |

| isomer | energy |
|---|---|
| COC1=CCC(C)S1 | 0.0 |
| CC/C=C\C(=S)OC | 3.8 ± 0.6 |
| C/C=C\CC(=S)OC | 4.3 ± 0.6 |
| C=CCCC(=S)OC | 5.0 ± 0.6 |
| CO[C@@H]1S[C@H]2C[C@@H]1C2 | 12.8 ± 0.6 |
| C=CC/C=C(\S)OC | 21.6 ± 0.6 |

| isomer | energy |
|---|---|
| CCC(N)C(N)=C(Cl)Cl | 0.0 |
| CC/C(N)=C(\N)C(Cl)Cl | 1.5 ± 0.6 |
| CCC(N)C(=N)C(Cl)Cl | 2.3 ± 0.6 |
| CC[C@@H]1N[C@@]1(N)C(Cl)Cl | 13.0 ± 0.6 |

| isomer | energy |
|---|---|
| C=C1C=NOC1NNC | 0.0 |
| C=C(/C=N/O)/C=N/NC | 2.7 ± 0.6 |
| C=C(/C=N/NC)CN=O | 18.5 ± 0.6 |

| isomer | energy |
|---|---|
| N[C@@H](F)[C@@H]1COCNC1=O | 0.0 |
| N[C@@H](F)[C@@H]1COCN=C1O | 7.5 ± 0.7 |
| C=NC(=O)[C@@H](CO)[C@@H](N)F | 18.3 ± 0.7 |
| C=N/C(O)=C(\CO)C(N)F | 27.5 ± 0.7 |
| C=N[C@]1(O)OC[C@H]1[C@@H](N)F | 32.4 ± 0.7 |
| C/N=C1/O[C@@]1(CO)[C@@H](N)F | 47.6 ± 0.7 |